Calculated start, saddle point and product (gas phase, no zero-point energy; ±0.02 eV)

S=C1CONC1=S → S=C1CON=C1S ([1,3] hydrogen shift)

Start (Å)
S -0.32 -0.25 -2.54
C -0.11 -0.11 -0.95
C -0.12 -1.23 0.06
O 0.11 -0.63 1.35
N 0.24 0.73 1.09
C 0.14 1.14 -0.17
S 0.26 2.68 -0.72
H 0.67 -1.95 -0.14
H -1.09 -1.74 0.07
H 0.41 1.29 1.91

Saddle point (Å), 1.49 eV above the start
S -0.33 -0.36 -2.55
C -0.12 -0.21 -0.95
C -0.13 -1.30 0.09
O 0.10 -0.68 1.38
N 0.24 0.69 1.09
C 0.12 1.00 -0.17
S 0.31 2.68 -0.31
H 0.67 -2.02 -0.08
H -1.09 -1.81 0.13
H 0.42 1.93 1.34

Product (Å), -0.34 eV from the start
S -0.29 -0.15 -2.43
C -0.11 -0.24 -0.83
C -0.15 -1.44 0.08
O 0.08 -0.92 1.40
N 0.24 0.45 1.33
C 0.14 0.85 0.10
S 0.28 2.50 -0.41
H 0.64 -2.15 -0.16
H -1.11 -1.93 0.05
H 0.48 2.96 0.83

Bond lengths, start to saddle to product (Å; atoms in order): N5-H10 1.01, 1.28, 2.56; S7-H10 2.97, 1.81, 1.34


CC(C)(CO)C(=[NH2+])O → CC(C)(C[OH2+])C(=N)O

Start (Å)
C -0.79 -0.58 1.44
C 0.02 -0.01 0.28
C 0.51 1.41 0.61
C 1.21 -0.95 0.01
O 1.96 -0.54 -1.14
C -0.80 0.10 -0.98
N -2.10 0.16 -0.96
O -0.24 0.19 -2.13
H -1.22 -1.55 1.20
H -1.57 0.10 1.76
H -0.13 -0.71 2.30
H 1.11 1.83 -0.19
H -0.33 2.07 0.80
H 1.12 1.36 1.52
H 0.87 -1.96 -0.19
H 1.85 -0.97 0.89
H 0.75 0.04 -2.02
H 2.74 -0.04 -0.88
H -2.61 0.09 -0.09
H -2.61 0.28 -1.82

Saddle point (Å), 2.71 eV above the start
C -0.74 -0.84 1.48
C -0.01 -0.06 0.39
C 0.39 1.33 0.88
C 1.23 -0.85 -0.06
O 1.81 -0.29 -1.25
C -0.91 0.12 -0.79
N -2.05 0.61 -1.05
O -0.49 -0.27 -2.07
H -1.06 -1.82 1.14
H -1.62 -0.29 1.83
H -0.07 -0.96 2.34
H 0.91 1.91 0.11
H -0.49 1.90 1.19
H 1.05 1.23 1.74
H 0.97 -1.88 -0.30
H 1.96 -0.87 0.75
H 0.50 -0.11 -2.20
H 2.57 0.26 -1.04
H -2.70 0.92 -0.34
H -1.52 0.29 -2.33

Product (Å), 1.55 eV from the start
C -0.78 -0.56 1.58
C -0.09 0.01 0.35
C 0.47 1.41 0.66
C 1.03 -0.96 -0.01
O 1.75 -0.52 -1.25
C -1.06 0.11 -0.82
N -2.30 0.00 -0.90
O -0.37 0.38 -1.99
H -1.20 -1.55 1.39
H -1.59 0.10 1.90
H -0.08 -0.64 2.41
H 0.94 1.87 -0.21
H -0.33 2.07 0.98
H 1.20 1.34 1.47
H 0.67 -1.95 -0.26
H 1.79 -1.01 0.77
H 1.02 -0.11 -1.84
H 2.43 0.14 -1.06
H -2.76 -0.20 -0.02
H -1.00 0.41 -2.72

Changing bonds at start, saddle and product (Å; atoms numbered as listed): N7-H20 1.01, 1.42, 2.28; O8-H17 1.00, 1.01, 1.48; O5-H17 1.61, 1.63, 1.03; O8-H20 2.40, 1.20, 0.97


C[C@@H]1[C@]2(C)OCS[C@]12C → C=C1OCSC1(C)CC

Start (Å)
C -1.07 0.07 -2.17
C -0.35 0.65 -0.99
C 0.63 -0.14 -0.16
C 1.96 0.39 0.25
O 0.64 -1.53 -0.42
C -0.14 -2.19 0.55
S -1.65 -1.18 0.77
C -0.67 0.29 0.46
C -0.74 1.36 1.52
H -0.42 0.06 -3.04
H -1.38 -0.95 -1.97
H -1.95 0.66 -2.40
H -0.08 1.70 -1.10
H 1.92 1.47 0.42
H 2.70 0.20 -0.53
H 2.31 -0.09 1.17
H 0.39 -2.25 1.50
H -0.40 -3.18 0.19
H -0.11 2.21 1.24
H -0.41 0.98 2.49
H -1.76 1.73 1.62

Saddle point (Å), 3.14 eV above the start
C -0.75 0.67 -2.17
C -0.57 1.13 -0.75
C 0.78 -0.59 0.12
C 1.77 0.08 -0.63
O 0.84 -1.85 0.55
C -0.38 -2.19 1.24
S -1.69 -1.20 0.47
C -0.50 0.17 0.36
C -0.39 0.93 1.68
H 0.16 0.81 -2.77
H -1.00 -0.39 -2.21
H -1.55 1.23 -2.67
H -0.92 2.12 -0.49
H 1.06 1.18 -0.60
H 1.65 0.11 -1.72
H 2.80 -0.18 -0.38
H -0.27 -1.94 2.29
H -0.55 -3.25 1.11
H 0.47 1.60 1.64
H -0.27 0.27 2.54
H -1.29 1.52 1.81

Product (Å), -0.38 eV from the start
C -0.89 0.40 -2.20
C -0.75 1.10 -0.86
C 0.96 -0.54 0.09
C 2.07 -0.03 -0.45
O 0.94 -1.84 0.50
C -0.23 -2.15 1.24
S -1.56 -1.13 0.56
C -0.34 0.21 0.32
C -0.23 1.06 1.59
H 0.04 -0.09 -2.48
H -1.67 -0.36 -2.17
H -1.14 1.12 -2.97
H -1.69 1.58 -0.59
H -0.01 1.90 -0.93
H 2.07 0.99 -0.81
H 2.96 -0.62 -0.53
H -0.08 -1.93 2.29
H -0.46 -3.20 1.10
H 0.56 1.80 1.47
H 0.02 0.44 2.46
H -1.17 1.56 1.79

Changing bonds at start, saddle and product (Å; atoms numbered as listed): C2-C3 1.50, 2.36, 2.55; C4-H14 1.09, 1.32, 2.88; C2-H14 2.79, 1.63, 1.09